Computed reactions, easiest found (gas phase, no zero-point energy; relative to separate molecules)

Cl.O=C(O)CC1CO1

| product | barrier (eV) | reaction energy (eV) | kind |
|---|---|---|---|
| OC(O)(Cl)CC1CO1 | 1.01 ± 0.02 | 0.09 ± 0.02 | addition |
| O=C(O)CC(Cl)CO | 1.45 ± 0.02 | -1.36 ± 0.02 |  |
| O=C(O)CC(O)CCl | 2.14 ± 0.02 | -1.46 ± 0.02 |  |

c1c[nH]cn1.c1ccc(C2CO2)cc1

| product | barrier (eV) | reaction energy (eV) | kind |
|---|---|---|---|
| C1=C[C@H]2C([C@H]3CO3)=C[C@@H]1[C@H]1NC=N[C@H]12 | 1.92 ± 0.04 | 0.76 ± 0.04 | [4+2] cycloaddition |
| C1=CC(c2c[nH]cn2)(C2CO2)C=CC1 | 2.89 ± 0.04 | 0.43 ± 0.04 | addition |

BrC1CO1.C=P

| product | barrier (eV) | reaction energy (eV) | kind |
|---|---|---|---|
| O=CCPCBr | 2.01 ± 0.09 | -2.30 ± 0.02 |  |